Isomers by computed energy, kJ/mol (gas phase, electronic energies; best shapes found; machine-learned potential, ±1.7 kJ/mol)

isomer,energy
C=CC(=C)COC(C)=O,0
C=CC(=O)COC(=C)C,80
C=C[C@]12CO[C@](C)(C1)O2,113
C=CC1(CO)CC(=C)O1,124